Isomers by computed energy, kJ/mol (electronic energies, gas phase; best shapes found; from a machine-learned potential)

isomer,energy
C=C1C=CB/C(=C/C)O1,0
C=C/C=C\BC(=O)C=C,84 ± 3
C=C[C@]12BC=C[C@@]1(C)O2,102 ± 3
C=CC1=[O+]C(=C)C2C[BH-]12,108 ± 3
C=C1O/C(=C\C)B2CC21,157 ± 3
C/C=C1/BC2C=C(C2)O1,273 ± 3
CC1Cc2cc[bH-]c1[o+]2,323 ± 9

isomer,energy
C=COC(F)/C(C#N)=C/O,0
N=C(CC=O)/C(C=O)=C\F,1 ± 3
C=COC(F)C(=C=N)C=O,73 ± 3

isomer,energy
C[C@]12CC[Si@H](ON=C(Cl)N1)S2,0
CC1(/N=C(/Cl)N=O)CC[SiH2]S1,235 ± 3
CC12CC[SiH2][S+]1O[N-]C(Cl)=N2,315 ± 3

isomer,energy
C=C1BC(=C)C(N)C1,0
C=C(C)BC(=C)C=N,39 ± 2
C=CBC(=C)CC=N,51 ± 2
C=C1[BH2-]C(=C)C(=[NH2+])C1,106 ± 2

isomer,energy
C=C(N)/C=C/C(C)O,0
CC(=N)[C@H]1C[C@@H](C)O1,21 ± 2
C=C(N)[C@H]1C[C@@H](C)O1,34 ± 2
[CH-]=C([NH3+])[C@H]1C[C@@H](C)O1,348 ± 2

isomer,energy
C=C(NC(C)N)C(C)=C=S,0
C/C(NC(C)N)=C1\CC1=S,52 ± 3
C=C([N-]C(C)[NH3+])C(C)=C=S,177 ± 3

isomer,energy
C[C@H]1CN=C(CF)[C@@]1(F)NN,0
NN1CCCN=C(CF)C1F,47 ± 3
C=CC/N=C(/CF)C(F)NN,111 ± 3
CC1CN1/C(CF)=C(/F)NN,158 ± 3

isomer,energy
CCSC(N)C(=O)NC,0
CCSC(N)/C(O)=N\C,71 ± 3
CCS/C(N)=C(\O)NC,76 ± 3
CCS[C@H]1N[C@]1(O)NC,154 ± 3

isomer,energy
N=C1COS(=O)(=O)O1,0
N#CCOS(=O)(=O)O,2 ± 2
N#CC1OS1(=O)(O)O,247 ± 2

isomer,energy
Cc1nc(N)oc1C,0
C=C/C(C)=N\C(N)=O,34 ± 2
C=C=C(C)/N=C(/N)O,149 ± 2
C=C1C(C)=NC1(N)O,165 ± 2
C=C=C(C)NC(=N)O,168 ± 2
CC1=C(C)N1C(N)=O,225 ± 2